Easiest reactions found, calculated (gas phase, electronic energies; reactants and products apart; closed-shell steps only)

{
 "reactant": "Cl.N=CCCl",
 "reactions_kcal_mol": [
  {
   "product": "NC(Cl)CCl",
   "reaction_energy": -18.7,
   "barrier": 8.7,
   "error": 0.4,
   "type": "addition"
  },
  {
   "product": "ClCCNCl",
   "reaction_energy": 10.5,
   "barrier": 70.7,
   "error": 2.0,
   "type": "addition"
  },
  {
   "product": "N=C(Cl)CCl.[H][H]",
   "reaction_energy": 13.7,
   "barrier": 73.3,
   "error": 0.4
  }
 ]
}

{
 "reactant": "C=N.CN(C)C",
 "reactions_kcal_mol": [
  {
   "product": "CNCN(C)C",
   "reaction_energy": -17.8,
   "barrier": 57.1,
   "error": 0.5,
   "type": "addition"
  },
  {
   "product": "C=NC.CNC",
   "reaction_energy": -0.1,
   "barrier": 78.8,
   "error": 0.5
  },
  {
   "product": "CN(C)CC=N.[H][H]",
   "reaction_energy": 7.7,
   "barrier": 102.6,
   "error": 0.4
  }
 ]
}